Computed reactions and their energies (electronic energies, gas phase; products apart; closed-shell steps only; ±0.8 kcal/mol)

c1csc(COCOC[CH2:1][CH2:2][OH:3])c1 → [OH2:3].c1csc(COCOC[CH:1]=[CH2:2])c1 (loss of water): broken C1–H4, C2–O3; formed O3–H4; energy change 15 kcal/mol

OC[CH2:3][CH2:2][O:1]COCc1cccs1 → OC[CH:3]=[CH2:2].c1csc(COC[OH:1])c1 (fragmentation): broken O1–C2, C3–H4; formed O1–H4; energy change 15 kcal/mol

OCCCOCOCc1[cH:1][cH:2][cH:3][s:4]1 → OCCCOCOCC([CH2:1][C:2]#[CH:3])=[S:4] (rearrangement): broken C2–H5, C3–S4; formed C1–H5; energy change 53 kcal/mol

OCCCOCOC[c:1]1[cH:2]cc[s:3]1 → OCCCOCOC[CH:1]=[C:2]=CC=[S:3] (rearrangement): broken C1–S3, C2–H4; formed C1–H4; energy change 47 kcal/mol

CO[CH2:3][O:2][CH2:1]c1ccc(F)c[cH:4]1 → CO[CH:3]=[O:2].FC1=C[CH2:4]C(=[CH2:1])C=C1 (fragmentation): broken C1–O2, C3–H5; formed C4–H5; energy change 20 kcal/mol

CO[CH2:3][O:2][CH2:1]c1ccc(F)cc1 → CO[CH3:3].Fc1ccc([CH:1]=[O:2])cc1 (fragmentation): broken C1–H4, O2–C3; formed C3–H4; energy change 9 kcal/mol

CO[CH2:1][O:2][CH2:3]c1ccc(F)cc1 → CO[CH:1]=[O:2].Fc1ccc([CH3:3])cc1 (fragmentation): broken C1–H4, O2–C3; formed C3–H4; energy change -12 kcal/mol

Fc1ccc(CO[CH2:3][O:2][CH3:1])cc1 → Fc1ccc(CO[CH3:3])cc1.[CH2:1]=[O:2] (loss of formaldehyde): broken C1–H4, O2–C3; formed C3–H4; energy change 17 kcal/mol

Fc1ccc(CO[CH2:1][O:2][CH3:3])cc1 → Fc1ccc(CO[CH:1]=[O:2])cc1.[CH4:3] (loss of methane): broken C1–H4, O2–C3; formed C3–H4; energy change -16 kcal/mol

CO[CH2:1]OCc1c[cH:3]c(F)c[cH:2]1 → CO[C@@H:1]1OCC2=C[CH2:3]C(F)=C[C@@H:2]21 (rearrangement): broken C1–H4; formed C1–C2, C3–H4; energy change 14 kcal/mol

C#CCCO[CH2:1][O:2][CH2:3]CCO → C#CCCO[CH:1]=[O:2].OCC[CH3:3] (fragmentation): broken C1–H4, O2–C3; formed C3–H4; energy change -10 kcal/mol

C#CCCOCOC[CH2:1][CH2:2][OH:3] → C#CCCOCOC[CH3:1].[CH2:2]=[O:3] (loss of formaldehyde): broken C1–C2, O3–H4; formed C1–H4; energy change 21 kcal/mol

C#CCCO[CH2:1][O:2][CH2:3]CCO → C#CCCO[CH2:1][CH:3](CCO)[OH:2] (rearrangement): broken C1–O2, C3–H4; formed C1–C3, O2–H4; energy change -2 kcal/mol